[1,6] hydrogen shift: 6 computed examples (gas phase, no zero-point energy; closed-shell steps only)

(reaction energy; kcal/mol)
CC#COC#CSCCC | C=C=C=[O+]/[C-]=C/SCCC | +38 ± 2
C#CN(CF)/C(S)=C/C=C | C=C=C/C(S)=[N+](\[C-]=C)CF | +41 ± 1
CC(=O)N(C)/N=C\N | C/C(O)=[N+](/C)[N-]C=N | +34 ± 1
O=C=C(F)C1=CCN1 | O[C]/C(F)=C1\C=CN1 | +43 ± 1
CS/C=C\C=C=O | C=[S+]/C=C\C=C\[O-] | +27 ± 1
CC#CC(F)=C=N | C=C=C=C(F)[C]N | +25 ± 1